Calculated reaction path (gas phase, electronic energies; from a machine-learned potential, ±2 kJ/mol)

CC(C)[C@H](C)[C@H](C)F → C/C=C(/C)C(C)C.F (loss of hydrogen fluoride)

Reactant (Å):
C 0.76 -0.95 1.90
C -0.16 -0.34 0.85
C -0.77 0.96 1.38
C 0.56 -0.18 -0.50
C 1.76 0.76 -0.44
C -0.39 0.26 -1.61
C -1.61 -0.61 -1.80
F 0.33 0.23 -2.81
H 0.21 -1.17 2.81
H 1.21 -1.87 1.54
H 1.57 -0.26 2.17
H -0.97 -1.05 0.70
H -1.49 1.39 0.68
H -1.29 0.77 2.32
H -0.00 1.71 1.57
H 0.91 -1.17 -0.79
H 1.45 1.78 -0.19
H 2.25 0.80 -1.41
H 2.49 0.44 0.29
H -0.68 1.31 -1.47
H -1.33 -1.66 -1.86
H -2.31 -0.48 -0.97
H -2.11 -0.33 -2.72

Transition state (Å), 251 kJ/mol above it:
C 0.89 -1.14 1.67
C -0.16 -0.41 0.83
C -0.87 0.66 1.66
C 0.45 0.18 -0.43
C 1.61 1.14 -0.27
C -0.32 0.30 -1.60
C -1.70 -0.22 -1.79
F 0.62 -1.21 -2.50
H 0.41 -1.63 2.52
H 1.41 -1.90 1.09
H 1.63 -0.45 2.07
H -0.90 -1.15 0.53
H -1.64 1.17 1.08
H -1.34 0.21 2.54
H -0.16 1.41 2.02
H 0.83 -0.74 -1.21
H 1.31 2.04 0.28
H 1.99 1.45 -1.24
H 2.43 0.68 0.27
H 0.05 0.96 -2.38
H -1.84 -1.18 -1.30
H -2.39 0.50 -1.34
H -1.93 -0.32 -2.85

Product (Å), at 31 kJ/mol:
C 0.83 -1.00 1.61
C -0.25 -0.24 0.84
C -0.92 0.79 1.74
C 0.28 0.43 -0.41
C 1.58 1.18 -0.28
C -0.38 0.41 -1.58
C -1.70 -0.26 -1.86
F 1.35 -2.08 -1.76
H 0.39 -1.52 2.46
H 1.32 -1.74 0.97
H 1.59 -0.32 1.99
H -1.01 -0.96 0.54
H -1.73 1.31 1.22
H -1.34 0.31 2.63
H -0.21 1.54 2.08
H 0.92 -1.27 -1.61
H 1.54 1.89 0.54
H 1.80 1.72 -1.20
H 2.41 0.50 -0.08
H 0.05 0.97 -2.40
H -1.81 -1.21 -1.33
H -2.53 0.38 -1.56
H -1.80 -0.46 -2.92

Bond lengths, start to saddle to product (Å; atoms in order): C4-H16 1.10, 1.26, 2.17; C6-F8 1.40, 2.00, 3.04; F8-H16 2.53, 1.39, 0.93


CN(CN)CCN → C=N.CNCCN

Reactant (Å):
C -0.67 -2.18 0.41
N -0.34 -0.76 0.41
C 1.10 -0.57 0.47
N 1.42 0.64 1.23
C -0.98 -0.12 -0.74
C -0.99 1.40 -0.73
N 0.28 1.99 -1.14
H -0.24 -2.66 1.28
H -0.32 -2.70 -0.49
H -1.75 -2.29 0.46
H 1.54 -0.46 -0.53
H 1.53 -1.47 0.92
H 2.43 0.72 1.33
H 1.02 0.55 2.15
H -0.52 -0.45 -1.68
H -2.01 -0.45 -0.74
H -1.75 1.71 -1.46
H -1.34 1.74 0.25
H 0.91 1.96 -0.34
H 0.14 2.96 -1.38

Transition state (Å), 207 kJ/mol above it:
C -0.60 -2.06 0.66
N -0.19 -0.69 0.33
C 1.34 -0.50 0.21
N 1.46 0.53 1.20
C -0.99 -0.08 -0.74
C -0.96 1.44 -0.73
N 0.34 1.97 -1.11
H -0.00 -2.40 1.51
H -0.44 -2.72 -0.19
H -1.65 -2.07 0.93
H 1.54 -0.21 -0.82
H 1.81 -1.46 0.42
H 2.18 0.30 1.88
H 0.05 0.03 1.24
H -0.65 -0.46 -1.71
H -2.02 -0.41 -0.59
H -1.69 1.77 -1.46
H -1.30 1.78 0.25
H 0.97 1.87 -0.31
H 0.26 2.95 -1.30

Product (Å), at 59 kJ/mol:
C -1.03 -2.13 0.41
N -0.76 -0.70 0.36
C 2.67 -0.36 0.48
N 2.59 0.76 1.10
C -1.47 -0.04 -0.72
C -1.23 1.45 -0.69
N 0.18 1.75 -0.93
H -0.55 -2.57 1.28
H -0.62 -2.60 -0.48
H -2.10 -2.37 0.45
H 1.75 -0.77 0.07
H 3.59 -0.91 0.35
H 3.50 1.04 1.44
H -1.03 -0.28 1.24
H -1.10 -0.44 -1.66
H -2.55 -0.23 -0.68
H -1.82 1.91 -1.49
H -1.61 1.85 0.26
H 0.74 1.43 -0.15
H 0.32 2.75 -0.98

Changing bonds at start, saddle and product (Å; atoms numbered as listed): N2-C3 1.45, 1.54, 3.44; N4-H14 1.01, 1.50, 3.77; N2-H14 2.57, 1.18, 1.01